Computed reactant, transition state and product (electronic energies, gas phase; ±6 kJ/mol)

CC[C@](N)(NSN)[C@H](N)NO → CC[C@](N)(N=S)[C@H](N)NO.N (loss of ammonia)

Start (Å)
C -1.438 1.060 1.651
C -1.174 -0.242 0.905
C -0.645 -0.058 -0.516
N -1.594 0.741 -1.293
N -0.554 -1.370 -1.179
S -0.656 -2.858 -0.484
N 0.847 -3.125 0.291
C 0.770 0.576 -0.595
N 1.683 -0.046 0.339
N 0.723 2.018 -0.390
O 2.019 2.520 -0.784
H -1.981 1.765 1.025
H -2.042 0.861 2.534
H -0.515 1.524 1.997
H -2.108 -0.793 0.806
H -0.483 -0.856 1.481
H -1.235 1.676 -1.433
H -1.755 0.308 -2.189
H -0.021 -1.338 -2.037
H 0.743 -3.238 1.290
H 1.341 -3.912 -0.103
H 1.075 0.472 -1.646
H 2.623 0.280 0.151
H 1.674 -1.056 0.237
H 0.724 2.177 0.613
H 1.793 3.182 -1.440

Saddle point (Å), 207 kJ/mol above the start
C -1.129 1.133 1.725
C -0.614 -0.144 1.067
C -0.436 -0.145 -0.460
N -1.666 0.332 -1.083
N -0.143 -1.493 -0.991
S -1.292 -2.657 -0.645
N -0.096 -3.276 0.588
C 0.788 0.663 -0.952
N 2.028 0.156 -0.381
N 0.636 2.077 -0.651
O 1.689 2.764 -1.366
H -2.011 1.515 1.214
H -1.415 0.924 2.756
H -0.386 1.927 1.760
H -1.350 -0.927 1.267
H 0.336 -0.435 1.519
H -1.727 1.339 -0.982
H -1.596 0.141 -2.077
H 0.488 -2.378 0.025
H -0.341 -3.100 1.558
H 0.212 -4.235 0.454
H 0.761 0.589 -2.044
H 2.792 0.712 -0.746
H 2.169 -0.789 -0.716
H 0.919 2.208 0.315
H 1.197 3.365 -1.928

Product (Å), +103 kJ/mol from the start
C -1.251 1.153 1.552
C -0.537 -0.030 0.904
C -0.486 -0.011 -0.628
N -1.746 0.480 -1.171
N -0.278 -1.378 -1.201
S -1.224 -2.531 -0.745
N 0.057 -3.607 1.419
C 0.730 0.762 -1.186
N 1.974 0.123 -0.784
N 0.699 2.141 -0.734
O 1.764 2.824 -1.430
H -2.297 1.176 1.254
H -1.214 1.051 2.635
H -0.810 2.114 1.294
H -1.073 -0.937 1.186
H 0.486 -0.118 1.272
H -1.779 1.485 -1.038
H -1.750 0.322 -2.173
H 0.881 -3.020 1.389
H -0.375 -3.478 2.324
H 0.365 -4.569 1.358
H 0.599 0.799 -2.273
H 2.745 0.640 -1.186
H 1.997 -0.812 -1.171
H 1.037 2.139 0.225
H 1.302 3.547 -1.858

Changing bonds at start, saddle and product (Å; atoms numbered as listed): N5–H19 1.01, 1.49, 3.28; S6–N7 1.71, 1.83, 2.74; N7–H19 3.06, 1.21, 1.01


CO/C=C\[O-] → CC([O-])C=O ([1,3] shift of a group)

Start (Å)
C -0.187 1.004 0.032
C -1.130 0.518 0.902
O -1.117 -0.545 1.610
O 1.046 0.378 -0.209
C 0.879 -0.952 -0.649
H -0.328 1.938 -0.497
H -2.022 1.183 0.940
H 1.873 -1.400 -0.717
H 0.259 -1.510 0.055
H 0.406 -0.974 -1.640

Saddle point (Å), 146 kJ/mol above the start
C -0.168 1.059 0.270
C -1.150 0.638 1.215
O -1.087 -0.307 2.028
O 0.991 0.561 0.121
C 0.930 -1.315 -1.112
H -0.523 1.848 -0.418
H -2.069 1.267 1.174
H 1.955 -1.651 -1.131
H 0.253 -1.707 -0.373
H 0.548 -0.752 -1.946

Product (Å), -31 kJ/mol from the start
C 0.262 1.229 -0.457
C -0.229 0.218 0.581
O 0.253 0.284 1.800
O 1.081 2.110 -0.324
C -0.056 -1.176 -0.100
H -0.263 1.116 -1.444
H -1.350 0.425 0.477
H -0.471 -1.238 -1.113
H -0.555 -1.909 0.532
H 1.009 -1.418 -0.126

Bond lengths, start to saddle to product (Å; atoms in order): O4–C5 1.41, 2.25, 3.48; C2–C5 2.93, 3.68, 1.56